Isomers, calculated energies in kcal/mol (gas phase, no zero-point energy; best shapes found; ±0.5 kcal/mol)

CC(=O)CC(N)C=O  0.0
NC(C=O)/C=C/CO  21.0
N[C@H](C=O)C[C@H]1CO1  28.9
N/C(=C/O)CC1CO1  33.8
O[C@@H]1N[C@H]1C[C@H]1CO1  47.5

---

CSC(C)C=C=O  0.0
C=C(/C=C\O)SC  2.4
CS[C@H]1C[C@@H]1C=O  4.8
CS/C=C/C=C\O  5.0
CSC1C/C1=C/O  25.6
CSC1C/C1=C\O  25.7